CCOC(C)=O with 9 partners: lowest computed barriers found (gas phase, electronic energies; reactants and products apart; from a machine-learned potential, ±2 kJ/mol)

barrier and reaction energy in kJ/mol
hydrogen bromide → CCOC(C)(O)Br   65   16
vinyl alcohol → CCOC(C)(O)CC=O   108   -23
hydrazoic acid → CCOC(C)(O)N=[N+]=[N-]   109   16
phosphaethene → C=C(OCC)OPC   130   -31
dimethylamine → CC(=O)N(C)C.CCO   147   -3
hydroxylamine → CCOC(C)(O)NO   157   3
silane → CCOC(C)O[SiH3]   164   -97
ethanol → CCOC(C)(O)OCC   167   3
1,3-butadiene → C=CC(C)OC(=C)OCC   206   60